Calculated reactions, lowest barriers found (electronic energies, gas phase; relative to separate molecules; products apart, ions in contact; closed-shell steps only)

reaction, barrier, reaction energy (kcal/mol)
CC1(ON)C/C1=C/O>>CC1=C(CO)C1.N=O,64.2 ± 0.6,44.3 ± 2.1
CC1(ON)C/C1=C/O>>C.NOC1=C(C=O)C1,84.1 ± 0.7,29.8 ± 0.6
Cl[C@@H]1C[C@H]2SN2C1>>SC1=NCC(Cl)C1,46.1 ± 2.1,-20.7 ± 0.5
Cl[C@@H]1C[C@H]2SN2C1>>S[C@@H]1C[C@@H](Cl)C=N1,51.8 ± 2.1,-14.5 ± 0.5
Cl[C@@H]1C[C@H]2SN2C1>>SN1C=CC(Cl)C1,52.1 ± 0.5,-1.0 ± 0.5
Cl[C@@H]1C[C@H]2SN2C1>>ClC1CN=CSC1,57.6 ± 2.1,-19.2 ± 0.5
Cl[C@@H]1C[C@H]2SN2C1>>C1=CC2SN2C1.Cl,59.6 ± 0.5,19.6 ± 0.5
Cl[C@@H]1C[C@H]2SN2C1>>C1=CN2SC2C1.Cl,60.4 ± 0.5,18.4 ± 0.5
Cl[C@@H]1C[C@H]2SN2C1>>Cl[C@@H]1CC[C@H]2SN12,74.1 ± 0.6,-2.0 ± 0.5
BrC=C=C1CN1.C/C=C(/C)S>>CC(=S)[C@@H](C)[C@@H](Br)/C=C1\CN1,18.6 ± 0.8,-43.6 ± 0.8
BrC=C=C1CN1.C/C=C(/C)S>>C[C@H](/C(=C\Br)C1=NC1)[C@@H](C)S,23.1 ± 0.8,-42.9 ± 0.8
BrC=C=C1CN1.C/C=C(/C)S>>CC(=S)[C@@H](C)[C@]1(/C=C/Br)CN1,23.5 ± 2.1,-51.0 ± 0.8
BrC=C=C1CN1.C/C=C(/C)S>>CC(=S)[C@@H](C)/C(=C\Br)[C@H]1CN1,25.3 ± 0.8,-49.3 ± 0.8
BrC=C=C1CN1.C/C=C(/C)S>>CCC(C)(S)/C(=C\Br)C1=NC1,31.8 ± 0.8,-38.4 ± 0.8
BrC=C=C1CN1.C/C=C(/C)S>>C=C[C@@](C)(S)[C@H](Br)/C=C1\CN1,31.8 ± 0.8,-35.5 ± 0.8
C=C(S)C#CS.NC1(OF)NO1>>FCC(=[SH+])C#CS.[NH-]OC(N)=O,9.1 ± 0.9,-73.5 ± 2.2
C=C(S)C#CS.NC1(OF)NO1>>NC1(OCC(=C=[C-]S)[SH+]F)NO1,13.3 ± 0.8,-59.5 ± 0.8
C=C(S)C#CS.NC1(OF)NO1>>F.NC1(O/C=C(/S)C#CS)NO1,21.6 ± 2.2,-84.8 ± 0.8
CSC(F)NS>>CS/C=[NH+]\[S-].F,34.7 ± 0.4,12.1 ± 0.4
CSC(F)NS>>CS/C=N\S.F,38.9 ± 0.4,6.9 ± 0.4
CSC(F)NS>>CS/C=N/S.F,48.2 ± 0.5,6.9 ± 0.4
CSC(F)NS>>CS.F/C=N\S,57.8 ± 0.4,16.2 ± 0.4
CSC(F)NS>>CS.F/C=N/S,61.1 ± 0.4,19.2 ± 0.4
CSC(F)NS>>CF.S=CNS,80.8 ± 0.5,15.2 ± 0.4
N[C@@]1(N=O)[C@H]2N[C@H](N2)N1O>>N/C(=N/O)N(O)C1N=CN1,26.6 ± 0.7,-16.2 ± 0.7
N[C@@]1(N=O)[C@H]2N[C@H](N2)N1O>>N=CN(O)C(N)(C=N)N=O,37.0 ± 0.7,-17.9 ± 0.7
N[C@@]1(N=O)[C@H]2N[C@H](N2)N1O>>N=CNC1ON=C(N)N1O,38.0 ± 0.8,-44.9 ± 0.7
N[C@@]1(N=O)[C@H]2N[C@H](N2)N1O>>N[C@](N=O)(NO)[C@@H]1N=CN1,57.4 ± 0.8,-3.7 ± 0.7
C[C@@H]1N=C[Si@H]2CC1=NS2>>C=NC(C)C1=N[S+]=[Si-]C1,75.3 ± 2.1,-0.2 ± 0.6
FCC1S[SiH2]C=C1Cl>>C=C1S[SiH2]C=C1Cl.F,62.4 ± 0.6,6.5 ± 0.6
FCC1S[SiH2]C=C1Cl>>FC[C@@H]1S[Si@@H]2C[C@]12Cl,73.0 ± 2.1,38.6 ± 0.6
FCC1S[SiH2]C=C1Cl>>F[C@@H]1[C@H]2S[SiH2]C[C@@]12Cl,75.1 ± 0.6,16.0 ± 0.6
FCC1S[SiH2]C=C1Cl>>F[C@@H]1[SiH2]S[C@@H]2C[C@]12Cl,84.6 ± 0.6,16.7 ± 0.6
FCC1S[SiH2]C=C1Cl>>Cl.FCC1=C=C[SiH2]S1,85.5 ± 0.6,65.7 ± 0.6
FCC1S[SiH2]C=C1Cl>>FC1CC(Cl)=C[SiH2]S1,90.2 ± 0.6,-1.4 ± 0.6